[1,3] hydrogen shift: 6 computed examples (gas phase, electronic energies; closed-shell steps only; ±2 kJ/mol)

(barrier; kJ/mol)
BCCC(C)=O → BC/C=C(\C)O: 288
C=C(O)OCC1=C(C)CN1 → C=C(O)O/C=C1\[NH2+]C[C-]1C: 324
COCC(CCCO)N=O → COC/C(CCCO)=N\O: 271
C=CBCC(=O)O → C=CBC=C(O)O: 237
CC(=O)NBC[SiH3] → C/C(O)=N\BC[SiH3]: 195
C=CC/N=C/CC → C/C=C/N=C/CC: 324